[1,3] hydrogen shift: 10 computed examples (gas phase, no zero-point energy; closed-shell steps only)

barrier, reaction energy in kJ/mol
- CC(=O)CC(O)N(C)C → C=C(O)CC(O)N(C)C: 295 ± 3, 55 ± 3
- Cl/C=C1\CN=CC1Cl → ClCC1=CN=CC1Cl: 465 ± 9, -5 ± 2
- CC(=O)CC(=O)CC(O)CN → CC(=O)/C=C(\O)CC(O)CN: 265 ± 3, -13 ± 3
- CSC(O)CC(=O)CCF → CSC(O)/C=C(\O)CCF: 305 ± 3, 37 ± 3
- N#CCC(=O)CC(O)Cl → N#CC/C(O)=C/C(O)Cl: 305 ± 3, 39 ± 3
- CSCC(=O)CCO → CS/C=C(\O)CCO: 284 ± 2, 20 ± 2
- CS(=O)CC(=O)CC(O)C1CC1 → CS(=O)/C=C(\O)CC(O)C1CC1: 279 ± 4, 14 ± 4
- CCC(=O)NC=N → CC/C(O)=N\C=N: 196 ± 2, 51 ± 2
- CC(=O)CC(O)C(N)=O → C/C(O)=C/C(O)C(N)=O: 319 ± 3, 42 ± 3
- O=C(CBr)CC(O)[SiH3] → O/C(=C\C(O)[SiH3])CBr: 321 ± 2, 34 ± 2